Computed reactions and their energies (electronic energies, gas phase; reactants and products apart; closed-shell steps only)

CC(C#CC=O)(C=O)OC=S
  CC(=C=C(C=O)SC=O)C=O   energy change -1.02 ± 0.03 eV
  C=C(C#CC=O)C=O.O=CS   energy change 0.30 ± 0.03 eV
  CC1(C=O)OCSC1=C=C=O   energy change -0.85 ± 0.03 eV
  CC(=C=C=COC=O)OC=S   energy change 0.19 ± 0.03 eV

---

C=C[C@@](Cl)(C#CS)[C@H](F)CC
  CC[C@@H](F)[C@]1(Cl)C(=C=S)[C@H]1C   energy change -0.21 ± 0.03 eV
  C=CC(=C=C=S)C(F)CC.Cl   energy change 0.26 ± 0.03 eV
  C=C[C@@](Cl)(C=C=S)[C@H](F)CC   energy change -0.60 ± 0.03 eV
  C=C=C(C#CS)C(F)CC.Cl   energy change 1.06 ± 0.03 eV
  C=CC(Cl)(C#CS)/C=C\C.F   energy change 0.75 ± 0.03 eV
  C#C.CCC(F)C(Cl)=C=CS   energy change 1.62 ± 0.03 eV

---

CCC(C)(C=O)CC=C=O
  C=CC(=O)O/C=C(/C)CC   energy change -0.28 ± 0.02 eV
  C/C(=C\O)CC=C=O.C=C   energy change 1.51 ± 0.02 eV
  C[C@@H]1C(=O)CC[C@]1(C)C=O   energy change -1.00 ± 0.02 eV
  CC[C@@]1(C)C=CC(=O)[C@@H]1O   energy change -0.74 ± 0.02 eV
  C/C=C(\C)CC=C=O.C=O   energy change 1.31 ± 0.02 eV
  CC[C@@]1(C)CC#CO[C@@H]1O   energy change 2.83 ± 0.02 eV
  CCC(C)(C=O)CC#CO   energy change 1.30 ± 0.02 eV

---

OC(O)C1(F)OO1
  O=C(O)F.O=CO   energy change -3.86 ± 0.02 eV
  O=C(F)OC(O)O   energy change -3.86 ± 0.02 eV
  O=C(F)C(O)[OH+][O-]   energy change 1.26 ± 0.02 eV
  O.O=CC1(F)OO1   energy change 0.67 ± 0.02 eV
  F.O=C1OOC1O   energy change -0.07 ± 0.02 eV

---

C/C(O)=C1\CPC(C)(C)O1
  CC(C)=PCC(=O)C(C)O   energy change 0.06 ± 0.03 eV
  CC(C)=PC/C(O)=C(\C)O   energy change 0.52 ± 0.03 eV

---

CC#CCC=N.SC1=COCO1
  C/C=C(\CC=N)C1OCOC1=S   energy change -2.19 ± 0.04 eV
  C=C=C(CC=N)C1(S)COCO1   energy change -1.01 ± 0.04 eV
  C/C(=C\CC=N)SC1=COCO1   energy change -1.45 ± 0.04 eV

---

COC1CSNCC1=N
  C=O.NC1=CCSNC1   energy change 0.49 ± 0.03 eV
  COC1CSNC=C1N   energy change 0.15 ± 0.03 eV
  CO[C@@H]1CSN2C[C@]12N   energy change 0.58 ± 0.03 eV

---

CC1=C(C)[C@@H]2C[C@@H]2N1
  CC1=CCC=[NH+][C-]1C   energy change 0.49 ± 0.02 eV
  C=C/C=C(/C)C(C)=N   energy change -0.05 ± 0.02 eV
  C=C1[NH2+][C@H]2C[C@H]2[C-]1C   energy change 2.57 ± 0.02 eV
  CC1=C(C)C(C)C=N1   energy change -0.71 ± 0.02 eV

---

C=C(CC)COC(F)(Cl)N=O
  C/C=C1\CONC(F)(Cl)OC1   energy change -0.82 ± 0.03 eV
  C=C(CC)CCl.O=NC(=O)F   energy change 0.15 ± 0.09 eV

---

CC#CC(=O)CC(C)=N
  C=C=C=C(O)CC(C)=N   energy change 0.81 ± 0.03 eV
  CC#C/C(O)=C/C(C)=N   energy change -0.16 ± 0.03 eV
  C.CC#CC(=O)CC#N   energy change 0.29 ± 0.03 eV

---

CC(=C(F)F)C(C)ON
  C/C=C(\C)C(F)F.N=O   energy change 0.88 ± 0.03 eV
  C[C@@H]1O[C@@]1(C)C(N)(F)F   energy change -1.92 ± 0.03 eV

---

N/C(Cl)=C(\F)Cl
  Cl.N=C=C(F)Cl   energy change 1.36 ± 0.02 eV
  F[C@@]1(Cl)N[C@H]1Cl   energy change 0.49 ± 0.02 eV
  NC(F)=C(Cl)Cl   energy change -0.13 ± 0.02 eV